Calculated reactions, lowest barriers found (gas phase, no zero-point energy; products apart; machine-learned potential)

{
 "reactant": "CS(=O)(=O)[C@@H]1CCC[C@@H](C(=O)N=[N+]=[N-])C1",
 "reactions_kj_mol": [
  {
   "product": "CS(=O)(=O)[C@@H]1CCC[C@@H](c2nnno2)C1",
   "barrier": 80,
   "reaction_energy": 59,
   "error": 4,
   "type": "ring closure (ring of 5)"
  }
 ]
}

{
 "reactant": "C1=C2CCSC=1OCO2",
 "reactions_kj_mol": [
  {
   "product": "C=O.O=C1C#CCCS1",
   "barrier": 49,
   "reaction_energy": -145,
   "error": 3,
   "type": "retro-[4+2] cycloaddition"
  },
  {
   "product": "C=O.O=C1C#CSCC1",
   "barrier": 49,
   "reaction_energy": -131,
   "error": 3,
   "type": "retro-[4+2] cycloaddition"
  }
 ]
}

{
 "reactant": "NC1COC(=S)C(C=S)=C1S",
 "reactions_kj_mol": [
  {
   "product": "NC1COC(=S)/C(=C/S)C1=S",
   "barrier": 14,
   "reaction_energy": -3,
   "error": 3,
   "type": "[1,5] hydrogen shift"
  },
  {
   "product": "N[C@@H](C=O)[C@H](S)C(=C=S)C=S",
   "barrier": 305,
   "reaction_energy": 67,
   "error": 3
  },
  {
   "product": "NSC1=C(C=S)C(S)=CCO1",
   "barrier": 344,
   "reaction_energy": 61,
   "error": 3,
   "type": "[1,5] shift of a group"
  },
  {
   "product": "NS/C=C1/C(=S)OCC=C1S",
   "barrier": 348,
   "reaction_energy": 42,
   "error": 4,
   "type": "[1,5] shift of a group"
  }
 ]
}

{
 "reactant": "CC(F)N(N)O",
 "reactions_kj_mol": [
  {
   "product": "CC(F)N=N.O",
   "barrier": 167,
   "reaction_energy": -59,
   "error": 2,
   "type": "loss of water"
  },
  {
   "product": "CC(F)N=O.N",
   "barrier": 187,
   "reaction_energy": 36,
   "error": 2,
   "type": "loss of ammonia"
  }
 ]
}

{
 "reactant": "C=C[C@@H]1CCC[C@H](C(=O)N=[N+]=[N-])C1",
 "reactions_kj_mol": [
  {
   "product": "C=C[C@@H]1CCC[C@H](N=C=O)C1.N#N",
   "barrier": 110,
   "reaction_energy": -229,
   "error": 4,
   "type": "loss of nitrogen"
  },
  {
   "product": "C=CC1CCCC(=C=O)C1.[N-]=[N+]=N",
   "barrier": 266,
   "reaction_energy": 153,
   "error": 4
  }
 ]
}

{
 "reactant": "C=CCS/C=C/c1ccc(C)cc1",
 "reactions_kj_mol": [
  {
   "product": "C=CCC(C=S)c1ccc(C)cc1",
   "barrier": 131,
   "reaction_energy": 8,
   "error": 4,
   "type": "[3,3] sigmatropic shift"
  }
 ]
}

{
 "reactant": "C#CC/C=C\\SCC=C",
 "reactions_kj_mol": [
  {
   "product": "C#CCC(C=S)CC=C",
   "barrier": 137,
   "reaction_energy": -5,
   "error": 3,
   "type": "[3,3] sigmatropic shift"
  },
  {
   "product": "C#CCCC=S.C=C=C",
   "barrier": 254,
   "reaction_energy": 141,
   "error": 3
  },
  {
   "product": "C=CCS/C=C\\C1C=C1",
   "barrier": 293,
   "reaction_energy": 78,
   "error": 3
  }
 ]
}

{
 "reactant": "C=CC/N=C/C(F)CC",
 "reactions_kj_mol": [
  {
   "product": "C=CC.CCC(F)C#N",
   "barrier": 186,
   "reaction_energy": 7,
   "error": 3,
   "type": "loss of propene"
  },
  {
   "product": "CC/C(F)=C/N1CC1C",
   "barrier": 236,
   "reaction_energy": 54,
   "error": 3
  },
  {
   "product": "CC[C@@H](F)[C@H]1CCC=N1",
   "barrier": 272,
   "reaction_energy": -102,
   "error": 3
  },
  {
   "product": "C=C[CH-]/[NH+]=C/C(F)CC",
   "barrier": 275,
   "reaction_energy": 90,
   "error": 3,
   "type": "[1,2] hydrogen shift"
  },
  {
   "product": "CC[C@@H](F)[C@@H]1CCC=N1",
   "barrier": 285,
   "reaction_energy": -102,
   "error": 3
  },
  {
   "product": "C#C.C=NCC(F)CC",
   "barrier": 290,
   "reaction_energy": 164,
   "error": 3,
   "type": "loss of acetylene"
  },
  {
   "product": "C/C=C/N=C/C(F)CC",
   "barrier": 323,
   "reaction_energy": -29,
   "error": 3,
   "type": "[1,3] hydrogen shift"
  }
 ]
}

{
 "reactant": "O=CC([SiH3])C#CCl",
 "reactions_kj_mol": [
  {
   "product": "[SiH3]O/C=C/C#CCl",
   "barrier": 116,
   "reaction_energy": -65,
   "error": 2,
   "type": "[1,3] shift of a group"
  },
  {
   "product": "O=CC=C=C([SiH3])Cl",
   "barrier": 173,
   "reaction_energy": -44,
   "error": 2,
   "type": "[1,3] shift of a group"
  },
  {
   "product": "[SiH3]c1coc(Cl)c1",
   "barrier": 223,
   "reaction_energy": -160,
   "error": 2
  },
  {
   "product": "O=CC(Cl)=C=C[SiH3]",
   "barrier": 227,
   "reaction_energy": -44,
   "error": 2,
   "type": "[1,3] shift of a group"
  },
  {
   "product": "O=C=CC#CCl.[SiH4]",
   "barrier": 233,
   "reaction_energy": 122,
   "error": 2
  },
  {
   "product": "O/C=C(\\[SiH3])C#CCl",
   "barrier": 242,
   "reaction_energy": 9,
   "error": 2,
   "type": "[1,3] hydrogen shift"
  },
  {
   "product": "[SiH3]C1=C=C(Cl)OC1",
   "barrier": 245,
   "reaction_energy": 118,
   "error": 2
  }
 ]
}

{
 "reactant": "C/C(=C/C(C)(N)F)N(C)C",
 "reactions_kj_mol": [
  {
   "product": "CC(=N)/C=C(/C)N(C)C.F",
   "barrier": 145,
   "reaction_energy": 51,
   "error": 3,
   "type": "loss of hydrogen fluoride"
  },
  {
   "product": "C=C(F)/C=C(/C)N(C)C.N",
   "barrier": 311,
   "reaction_energy": 112,
   "error": 3,
   "type": "loss of ammonia"
  },
  {
   "product": "C/C=C/C(C)(N)F.C=NC",
   "barrier": 356,
   "reaction_energy": 78,
   "error": 9
  }
 ]
}

{
 "reactant": "C[C@@]1([C@H]2CSP2)CO1",
 "reactions_kj_mol": [
  {
   "product": "C=CC1(C)CO1.P=S",
   "barrier": 193,
   "reaction_energy": 112,
   "error": 2,
   "type": "retro-[2+2] cycloaddition"
  },
  {
   "product": "C[C@]12CSC[C@H]1PO2",
   "barrier": 210,
   "reaction_energy": -100,
   "error": 2
  },
  {
   "product": "CC1=CCSPOC1",
   "barrier": 213,
   "reaction_energy": -119,
   "error": 2
  },
  {
   "product": "C[C@@H](C=O)[C@H]1CSP1",
   "barrier": 236,
   "reaction_energy": -70,
   "error": 9
  },
  {
   "product": "C/C(CO)=C1\\CSP1",
   "barrier": 252,
   "reaction_energy": -36,
   "error": 2
  },
  {
   "product": "C=C(CO)C1CSP1",
   "barrier": 265,
   "reaction_energy": -25,
   "error": 2
  }
 ]
}

{
 "reactant": "CC#CO[C@@]1(C)C[C@@H]1NC",
 "reactions_kj_mol": [
  {
   "product": "CN/C=C(\\C)CC(C)=C=O",
   "barrier": 139,
   "reaction_energy": -189,
   "error": 3
  },
  {
   "product": "C=C(C)C(NC)C(C)=C=O",
   "barrier": 139,
   "reaction_energy": -177,
   "error": 3
  },
  {
   "product": "C=C1CC1NC.CC=C=O",
   "barrier": 183,
   "reaction_energy": 7,
   "error": 3
  },
  {
   "product": "CC=C=O.CNC1C=C1C",
   "barrier": 191,
   "reaction_energy": 43,
   "error": 3
  },
  {
   "product": "CC=C=O.CNC1=C(C)C1",
   "barrier": 195,
   "reaction_energy": 27,
   "error": 3
  }
 ]
}